Calculated reaction energies (electronic energies, gas phase; products apart; closed-shell steps only; machine-learned potential)

CCC(C(=O)S)C(C)(C)N

| product | reaction energy (kJ/mol) |
|---|---|
| CCC(C(O)=S)C(C)(C)N | 3 ± 3 |
| CC[C@H]1C(C)(C)N[C@]1(O)S | 83 ± 3 |
| CCCC(C)(C)N.O=C=S | -20 ± 3 |
| CC/C(=C(/O)S)C(C)(C)N | 91 ± 3 |

---

C=CC/N=C/C=C/C(C)C

| product | reaction energy (kJ/mol) |
|---|---|
| C=CCNC=C=CC(C)C | 89 ± 3 |
| CC(C)/C=C/C1=NCCC1 | -100 ± 3 |

---

OCC/C=C/C=N/CF

| product | reaction energy (kJ/mol) |
|---|---|
| C=CC/C=N/CF.C=O | 105 ± 3 |
| C=NC(F)/C=C/CCO | 26 ± 3 |
| C=C/C=C/C=N/CF.O | 34 ± 3 |
| OCCC=C=CNCF | 80 ± 3 |
| C/C=C/C=N/CF.C=O | 89 ± 3 |

---

C=C=C(C)C1=CC1(Br)C(=C)C

| product | reaction energy (kJ/mol) |
|---|---|
| C=C1CC(C)=C(Br)C=C=C1C | -139 ± 3 |

---

C#CN(CCl)OCC

| product | reaction energy (kJ/mol) |
|---|---|
| C=C=NCCl.CC=O | -183 ± 2 |
| ClCN1[C]CCCO1 | -52 ± 2 |
| C#CN(Cl)COCC | -24 ± 2 |
| C#CN(O)CCl.C=C | 91 ± 2 |

---

C/C=C/CC(C)CC

| product | reaction energy (kJ/mol) |
|---|---|
| C/C=C\C.C=CCC | 105 ± 1 |
| C[C@@H]1CC[C@@H](C)CC1 | -90 ± 1 |

---

C/C=C(\C=N)C=C=NC

| product | reaction energy (kJ/mol) |
|---|---|
| CC(C)/C(C=N)=C\C#N | -128 ± 3 |
| C/C=C(C#[NH+])/C=C/[N-]C | 176 ± 9 |
| C=C/C(C=N)=C\C=N\C | -30 ± 3 |
| C=N/C=C/C(C=N)=C/C | -23 ± 3 |

---

CS(=O)/N=C\C=C\[Si](C)(C)C

| product | reaction energy (kJ/mol) |
|---|---|
| C[S+](O)[N-]C=C=C[Si](C)(C)C | 136 ± 3 |
| [CH2-][S+]1N=CC(C[Si](C)(C)C)O1 | 82 ± 3 |

---

CO[C@]1(O)CN[C@@H](C)[C@@H]1C=O

| product | reaction energy (kJ/mol) |
|---|---|
| CO.C[C@@H]1NCC(=O)[C@H]1C=O | 43 ± 3 |
| C=O.COC1(O)C=C(C)NC1 | 102 ± 3 |
| CN[C@@H](C)[C@H](C=O)C(=O)OC | -31 ± 3 |

---

C=C1SCOC(C)(C)OC1=O

| product | reaction energy (kJ/mol) |
|---|---|
| C=C(C)OCSC(=C)C(=O)O | 30 ± 3 |
| CCC(=C=O)SCOC(C)=O | -10 ± 3 |

---

C=C/C=N\S(C)(=O)=O

| product | reaction energy (kJ/mol) |
|---|---|
| CS1(=O)=NC=CCO1 | 73 ± 2 |
| C=C=CN=S(C)(=O)O | 177 ± 3 |
| C=S1(=O)N=CC(C)O1 | 145 ± 2 |

---

N=NC1=NCNN1

| product | reaction energy (kJ/mol) |
|---|---|
| N#N.[C]1NCNN1 | -137 ± 2 |
| N=N[C-]1NCN=[NH+]1 | 39 ± 2 |
| C=NC(N=N)N=N | 93 ± 2 |